Calculated start, saddle point and product (electronic energies, gas phase; machine-learned potential, ±3 kJ/mol)

CON1CCC=NC1C → C=C/N=C/C.C=NOC (retro-[4+2] cycloaddition)

Reactant (Å):
C 0.3 0.8 -2.6
O 0.0 -0.2 -1.6
N -0.2 0.5 -0.3
C -1.4 -0.1 0.2
C -1.3 -1.6 0.4
C 0.0 -1.9 1.0
N 1.0 -1.1 1.1
C 1.0 0.2 0.5
C 1.0 1.2 1.7
H -0.5 1.5 -2.7
H 0.5 0.2 -3.5
H 1.3 1.3 -2.3
H -2.2 0.2 -0.5
H -1.6 0.4 1.1
H -2.1 -1.9 1.0
H -1.4 -2.1 -0.6
H 0.1 -2.9 1.4
H 1.8 0.3 -0.1
H 1.9 1.0 2.3
H 0.2 1.1 2.3
H 1.1 2.2 1.3

Transition state (Å), 212 kJ/mol above it:
C -0.1 1.5 -2.1
O -0.7 0.4 -1.6
N -0.8 0.6 -0.2
C -1.7 -0.3 0.2
C -0.8 -2.1 0.2
C -0.1 -2.0 1.4
N 0.7 -0.9 1.7
C 1.0 -0.1 0.7
C 1.7 1.1 1.1
H -0.6 2.4 -1.9
H -0.1 1.4 -3.2
H 1.0 1.6 -1.8
H -2.5 -0.6 -0.5
H -2.0 -0.2 1.3
H -1.5 -2.9 0.1
H -0.4 -1.8 -0.8
H -0.4 -2.6 2.2
H 1.1 -0.5 -0.3
H 2.8 0.9 1.2
H 1.4 1.5 2.0
H 1.7 1.9 0.3

Product (Å), at 114 kJ/mol:
C -0.3 1.4 -2.6
O -1.2 0.8 -1.6
N -1.0 1.5 -0.4
C -1.7 1.0 0.5
C -0.5 -2.4 -0.3
C -0.0 -2.4 1.0
N 0.3 -1.3 1.7
C 1.2 -0.5 1.2
C 1.6 0.8 1.8
H -0.6 2.4 -2.8
H -0.5 0.8 -3.5
H 0.7 1.3 -2.4
H -2.4 0.2 0.3
H -1.6 1.5 1.4
H -0.8 -3.3 -0.8
H -0.5 -1.5 -0.9
H -0.1 -3.3 1.6
H 1.7 -0.8 0.2
H 2.7 0.8 2.0
H 1.1 0.9 2.7
H 1.4 1.6 1.1

Bond lengths, start to saddle to product (Å; atoms in order): N3-C8 1.47, 2.15, 3.41; C4-C5 1.52, 2.08, 3.71


C/C=N/[C@@H]1OCC[C@@H]1C → C=CCCO/C=N\CC

Reactant (Å):
C 1.3 -1.5 -2.8
C 0.6 -0.5 -1.9
N -0.3 -0.9 -1.1
C -0.9 0.1 -0.2
O -0.5 1.4 -0.5
C -1.0 2.2 0.6
C -0.6 1.3 1.8
C -0.7 -0.1 1.3
C 0.6 -0.9 1.6
H 1.2 -1.3 -3.8
H 2.4 -1.5 -2.6
H 1.0 -2.5 -2.6
H 0.9 0.5 -2.0
H -2.0 -0.0 -0.4
H -2.1 2.3 0.5
H -0.5 3.1 0.6
H -1.3 1.5 2.7
H 0.4 1.6 2.1
H -1.5 -0.7 1.7
H 1.5 -0.4 1.1
H 0.8 -0.9 2.6
H 0.6 -1.9 1.2

Transition state (Å), 222 kJ/mol above it:
C 1.6 -1.6 -2.1
C 0.8 -0.6 -1.4
N -0.5 -0.7 -1.4
C -1.2 0.3 -0.7
O -0.7 1.6 -0.6
C -1.2 2.1 0.6
C -0.7 1.3 1.8
C -0.6 -0.2 1.3
C 0.6 -0.8 1.3
H 1.6 -1.4 -3.2
H 2.6 -1.7 -1.8
H 1.1 -2.6 -2.0
H 1.3 0.4 -1.4
H -2.2 0.2 -0.6
H -2.3 2.0 0.6
H -0.9 3.1 0.7
H -1.3 1.4 2.6
H 0.3 1.6 2.0
H -1.5 -0.8 1.5
H 1.0 -0.8 -0.1
H 1.5 -0.3 1.7
H 0.7 -1.9 1.4

Product (Å), at 68 kJ/mol:
C 1.8 -1.1 -3.0
C 1.2 -0.1 -2.0
N -0.2 -0.5 -1.7
C -0.9 0.1 -0.9
O -0.4 1.2 -0.2
C -1.2 1.7 0.8
C -0.7 1.1 2.2
C -1.0 -0.3 2.3
C -0.1 -1.3 2.3
H 1.3 -1.0 -3.9
H 2.9 -0.8 -3.1
H 1.8 -2.1 -2.6
H 1.2 0.9 -2.3
H -1.9 -0.2 -0.7
H -2.2 1.5 0.6
H -1.1 2.8 0.8
H -1.3 1.7 3.0
H 0.3 1.3 2.3
H -2.1 -0.6 2.4
H 1.7 -0.2 -1.0
H 0.9 -1.0 2.2
H -0.4 -2.3 2.4

Changing bonds at start, saddle and product (Å; atoms numbered as listed): C4-C8 1.55, 2.15, 3.24; C9-H20 1.09, 1.37, 3.95; C2-H20 3.11, 1.35, 1.09


C=NC(C)(O)S → C=[NH+]C(C)(O)[S-] ([1,3] hydrogen shift)

Reactant (Å):
C 1.2 -0.7 1.4
N 1.0 0.1 0.4
C -0.2 -0.1 -0.4
C -1.0 1.2 -0.2
O -1.0 -1.2 -0.0
S 0.3 -0.4 -2.1
H 2.1 -0.6 2.0
H 0.5 -1.5 1.7
H -1.4 1.2 0.8
H -1.9 1.1 -0.9
H -0.4 2.0 -0.5
H -0.6 -2.0 -0.3
H 1.6 0.2 -2.0

Transition state (Å), 119 kJ/mol above it:
C 1.4 -0.6 1.2
N 1.0 0.0 0.2
C -0.3 -0.1 -0.5
C -1.1 1.1 -0.3
O -1.0 -1.2 0.0
S 0.4 -0.4 -2.1
H 2.4 -0.6 1.6
H 0.6 -1.2 1.8
H -1.4 1.2 0.8
H -2.0 1.1 -0.9
H -0.5 2.0 -0.5
H -0.7 -2.0 -0.5
H 1.5 0.1 -0.9

Product (Å), at 69 kJ/mol:
C 1.4 -0.8 1.2
N 1.0 -0.0 0.2
C -0.3 -0.2 -0.5
C -1.1 1.1 -0.3
O -1.0 -1.2 0.1
S 0.2 -0.5 -2.2
H 2.4 -0.7 1.5
H 0.7 -1.5 1.6
H -1.4 1.3 0.7
H -2.0 1.1 -1.0
H -0.5 2.0 -0.7
H -1.0 -1.9 -0.5
H 1.6 0.6 -0.3

Changing bonds at start, saddle and product (Å; atoms numbered as listed): S6-H13 1.34, 1.71, 2.64; N2-H13 2.43, 1.24, 1.01